Calculated reactions, lowest barriers found (gas phase, electronic energies; reactants and products apart; closed-shell steps only)

SCCC1=C[SiH2]CO1

| product | barrier (kcal/mol) | reaction energy (kcal/mol) |
|---|---|---|
| C=C1C[SiH2]CO1.C=S | 40.3 ± 0.6 | 35.8 ± 0.6 |
| C1OC2(CCS2)C[SiH2]1 | 42.7 ± 0.6 | 3.2 ± 0.6 |
| C/[SiH]=C\C(=O)CCS | 70.3 ± 0.6 | 7.3 ± 0.6 |
| C=CC1=C[SiH2]CO1.S | 75.2 ± 0.6 | 19.6 ± 0.6 |
| OC[SiH2]C=C=CCS | 81.4 ± 0.6 | 29.3 ± 0.6 |
| C=S.CC1=C[SiH2]CO1 | 82.8 ± 0.6 | 26.5 ± 0.6 |

* * *

C/N=C\C(=O)Br.COC1=CN1O

| product | barrier (kcal/mol) | reaction energy (kcal/mol) |
|---|---|---|
| CNC(ON1C=C1OC)C(=O)Br | 44.2 ± 0.8 | -19.2 ± 0.8 |

* * *

C1C[C@H]2S[C@H]2N1.C=C1NSC1=O

| product | barrier (kcal/mol) | reaction energy (kcal/mol) |
|---|---|---|
| C=C1NS[C@@]1(O)N1CC[C@H]2S[C@H]21 | 36.8 ± 0.8 | 1.8 ± 0.8 |
| OC1=C(C[C@@]23CCN[C@@H]2S3)NS1 | 55.5 ± 0.9 | -7.3 ± 0.8 |

* * *

C[C@]12O[C@H]1SN2C#N

| product | barrier (kcal/mol) | reaction energy (kcal/mol) |
|---|---|---|
| C/C([O-])=C\[S+]=N\C#N | 21.4 ± 0.6 | -16.7 ± 0.6 |
| C/C(=N\C#N)OC=S | 32.7 ± 2.1 | -39.0 ± 0.6 |

* * *

CCC#CC(=O)OC(C)=O

| product | barrier (kcal/mol) | reaction energy (kcal/mol) |
|---|---|---|
| CCC(=C=C=O)OC(C)=O | 33.2 ± 0.4 | 6.0 ± 0.4 |
| C=C=O.CCC#CC(=O)O | 38.6 ± 0.4 | 25.3 ± 0.4 |
| CC(=O)OC(O)=C=C1CC1 | 79.6 ± 0.5 | 37.2 ± 0.4 |

* * *

COC(C)(Cl)C(C)(C)Cl

| product | barrier (kcal/mol) | reaction energy (kcal/mol) |
|---|---|---|
| C=C(OC)C(C)(C)Cl.Cl | 32.8 ± 0.6 | 18.3 ± 0.6 |
| C=C(C)C(C)(Cl)OC.Cl | 57.3 ± 0.6 | 19.6 ± 0.6 |
| COC(C)(C)C(C)(Cl)Cl | 71.1 ± 0.6 | 7.3 ± 0.6 |
| CC(=O)C(C)(C)Cl.CCl | 72.2 ± 0.6 | 3.0 ± 0.6 |

* * *

N[C@H]1CC(=C=O)[C@H](Br)C1

| product | barrier (kcal/mol) | reaction energy (kcal/mol) |
|---|---|---|
| N.O=C=C1CC=CC1Br | 62.5 ± 0.6 | 14.1 ± 0.6 |
| C=C(C=O)C(Br)CC=N | 66.5 ± 0.7 | 10.5 ± 0.7 |
| N.O=C=C1C=CCC1Br | 70.4 ± 0.7 | 12.9 ± 0.6 |
| OC1=C2C[C@@H](C[C@H]2Br)N1 | 77.3 ± 0.6 | 42.4 ± 0.6 |

* * *

C=C(C)SON.CC=C=C(O)S

| product | barrier (kcal/mol) | reaction energy (kcal/mol) |
|---|---|---|
| C/C=C(/C(O)=S)C(C)(C)SON | 20.9 ± 0.9 | -49.5 ± 0.8 |
| C/C=C(/C(=O)S)C(C)(C)SON | 24.6 ± 0.8 | -52.8 ± 0.8 |
| CC=C=C(O)SC(C)(C)SON | 29.6 ± 2.2 | -24.3 ± 0.8 |
| C=C/C(=C(/O)S)C(C)(C)SON | 35.9 ± 0.8 | -33.8 ± 0.8 |